Calculated reactions (gas phase, electronic energies; relative to separate molecules; closed-shell steps only; machine-learned potential)

reactant: CC(N)Br.N=C(Br)C=S
product: CC(Br)NS/C=C(\N)Br
barrier: 28.7 ± 0.6 kcal/mol

reactant: CC(N)Br.N=C(Br)C=S
product: CC(Br)[NH2+]N/C(Br)=C\[S-]
barrier: 32.1 ± 0.6 kcal/mol

reactant: CC(N)Br.N=C(Br)C=S
product: CC(Br)NSCC(=N)Br
barrier: 36.4 ± 0.6 kcal/mol

* * *

reactant: N=C(O)C(N)OC=O
product: N=CC(=N)O.O=CO
barrier: 26.9 ± 0.6 kcal/mol

reactant: N=C(O)C(N)OC=O
product: NC(=O)C(N)OC=O
barrier: 38.5 ± 0.6 kcal/mol

reactant: N=C(O)C(N)OC=O
product: N=C1O[C@H](O)O[C@H]1N
barrier: 50.7 ± 0.6 kcal/mol

reactant: N=C(O)C(N)OC=O
product: N[C@H]1O[C@H](O)N=C1O
barrier: 61.5 ± 0.6 kcal/mol

reactant: N=C(O)C(N)OC=O
product: N=C(O)[C@H]1N[C@H](O)O1
barrier: 68.6 ± 0.6 kcal/mol

reactant: N=C(O)C(N)OC=O
product: NC(O)/C(O)=N\C=O
barrier: 77.7 ± 0.6 kcal/mol

* * *

reactant: C=C(S)C(=N)CN
product: C=C([S-])C(=[NH2+])CN
barrier: 12.4 ± 0.5 kcal/mol

reactant: C=C(S)C(=N)CN
product: NCC1=C(S)CN1
barrier: 55.1 ± 0.5 kcal/mol

reactant: C=C(S)C(=N)CN
product: CC(=S)C(=N)CN
barrier: 58.1 ± 0.5 kcal/mol

* * *

reactant: CS[C@]1(C)[C@@H](N)[C@@H]1Cl
product: CSC(C)(C=N)CCl
barrier: 60.2 ± 2.1 kcal/mol